Calculated barriers (gas phase, electronic energies; relative to separate molecules)

{"reactant": "C/N=C(/Cl)[BH2-]CC1=[NH+]NCC1", "reactions_kj_mol": [{"product": "C/[NH+]=C(/Cl)[BH2-]CC1=NNCC1", "barrier": 74, "error": 3, "type": "[1,6] hydrogen shift"}]}
{"reactant": "COC1NCC=C1C", "reactions_kj_mol": [{"product": "CC1=CCN=C1.CO", "barrier": 197, "error": 2, "type": "loss of methanol"}, {"product": "C=O.CC1=CNCC1", "barrier": 204, "error": 2, "type": "loss of formaldehyde"}, {"product": "CO.Cc1cc[nH]c1", "barrier": 221, "error": 2, "type": "loss of methanol"}, {"product": "C=CC(C)C(=N)OC", "barrier": 321, "error": 9}]}
{"reactant": "NC(=O)CCBr.[CH2-][S+](C)C", "reactions_kj_mol": [{"product": "C[S+](C)C.N=C([O-])CCBr", "barrier": 26, "error": 3, "type": "hydrogen transfer between molecules"}]}